Calculated reactions, lowest barriers found (gas phase, electronic energies; products apart; closed-shell steps only; machine-learned potential, ±0.7 kcal/mol)

# C/C=C(\C)C(O)N(O)CBr
* C/C=C(\C)C(O)/N=C\Br.O, barrier 66.4 kcal/mol, ΔE = -20.3 kcal/mol
* C/C=C(\C)C(O)/N=C/Br.O, barrier 68.3 kcal/mol, ΔE = -17.4 kcal/mol
* C/C=C(C)/C(O)=N\CBr.O, barrier 73.3 kcal/mol, ΔE = -29.5 kcal/mol
* C/C=C(\C)C(O)N=O.CBr, barrier 113.2 kcal/mol, ΔE = 26.4 kcal/mol